Isomers, calculated energies in kcal/mol (gas phase, no zero-point energy; best shapes found)

CC/C=N/C(N=N)=N\C  0.0
C=N/C(N=N)=N\CCC  4.7 ± 0.6
C=N[C-](N=N)/[NH+]=C/CC  15.2 ± 0.6

---

O[C@@H]1N=C2CCCO[C@@]2(F)S1  0.0
O[C@@H]1NC2=CCCO[C@]2(F)S1  4.3 ± 0.8
N=C1CCCOC1(F)SC=O  6.9 ± 0.8
N#CCCCOC(F)SC=O  7.5 ± 0.8
N=C(C=O)CCCOC(F)=S  13.7 ± 0.8
C=CCC(=N)C(O)(F)SC=O  14.5 ± 0.8
CCCOC(F)(C#N)SC=O  18.9 ± 0.8
FC12OCCC=C1NOCS2  51.3 ± 0.8

---

CC(=O)CCCC(=O)C=O  0.0
C=C(O)CCCC(=O)C=O  12.3 ± 0.4
C/C(O)=C\CCC(=O)C=O  13.3 ± 0.4
CC1(O)CCCC(=C=O)O1  13.4 ± 0.4
CC(=O)CCCC(O)=C=O  20.7 ± 0.4
C=C(O)CCCC(O)=C=O  32.9 ± 0.4

---

O=NC(Br)CCOCO  0.0
ON(Br)C1CCOCO1  2.0 ± 0.6
ON1OCOCCC1Br  8.1 ± 0.6
C=CC(Br)N(O)OCO  21.5 ± 0.6

---

C=C(C)C[SiH2]Cl  0.0
CC1(Cl)C[SiH2]C1  29.8 ± 0.4
CC1(CCl)C[SiH2]1  47.4 ± 0.4

---

COC(S)/N=C(\N)C=O  0.0
COC(S)/N=C(/N)C=O  6.1 ± 0.6
COC(S)N1N/C1=C\O  66.4 ± 0.6
COC(S)N1[NH2+]/C1=C\[O-]  88.8 ± 0.6

---

FC1C/C1=C1/CO[SiH2]C1  0.0
OC/C(C=[SiH2])=C1/CC1F  59.1 ± 0.6
F[C@@H]1C/C1=C1/CO[C@@H]1[SiH3]  61.5 ± 0.6

---

C=CC1=C(C)C=COC1  0.0
C=CC(=C)/C(C)=C\C=O  4.2 ± 0.4
C=C1C(=C)C1(C)/C=C\O  42.0 ± 0.4

---

CC(=N)N(C)CC=S  0.0
CC1NSC=CN1C  0.9 ± 0.6
C/C=N/SC/C=N/C  8.7 ± 0.6
CC1NSC[C]N1C  34.3 ± 0.6

---

C[C@@H]1CCOC[C@H]1ON  0.0
C=C(ON)C(C)CCO  8.9 ± 0.6
C=C[C@@H](C)[C@@H](CO)ON  13.4 ± 0.6